Computed activation energies (gas phase, electronic energies; relative to separate molecules; closed-shell steps only)

From [SiH3]C1C=COC=C1

| product | barrier (kcal/mol) |
|---|---|
| [SiH2-]C1C=C[O+]=CC1 | 60.6 ± 0.5 |
| C1O[C@H]2[SiH2][C@H]3[C@@H]1[C@H]32 | 69.4 ± 0.5 |
| C#C.O=C/C=C\[SiH3] | 71.9 ± 0.5 |
| [SiH3]C1=C[C@H]2O[C@H]2C1 | 73.4 ± 0.5 |

* * *

From CO/C=N/C[SiH3]

| product | barrier (kcal/mol) |
|---|---|
| CN(C=O)C[SiH3] | 56.6 ± 0.4 |
| CO/C=[NH+]/C[SiH2-] | 59.2 ± 0.4 |
| COCN1C[SiH2]1 | 70.4 ± 0.4 |
| CO/C=N\[SiH2]C | 78.0 ± 0.5 |
| C=O.[CH]NC[SiH3] | 90.0 ± 0.5 |

* * *

From CC(=O)OCCCCN[N+](=O)[O-]

| product | barrier (kcal/mol) |
|---|---|
| CC(=O)OCCCC/N=[N+](\[O-])O | 38.3 ± 0.8 |
| CC(=O)OCCCC=N.O=NO | 53.0 ± 0.9 |
| C=CCCOC(C)=O.N=[N+]([O-])O | 57.8 ± 0.9 |
| CC(=O)OCCCCO[N+](=N)[O-] | 72.3 ± 0.8 |

* * *

From C=CO.C=NCC#N

| product | barrier (kcal/mol) |
|---|---|
| N#CCNCCC=O | 17.0 ± 0.6 |
| C=NCC(=N)CC=O | 24.9 ± 0.6 |
| CC(O)C/N=C\C#N | 33.8 ± 0.6 |
| N#C/C=N/CCCO | 34.9 ± 0.6 |
| C=NC=C=NC(C)O | 37.6 ± 0.6 |
| CN(CC#N)CC=O | 45.3 ± 0.6 |
| C=COC(=N)CN=C | 53.6 ± 0.6 |

* * *

From C/N=C/[Si](C)(C)C.O=[O+][O-]

| product | barrier (kcal/mol) |
|---|---|
| C#[N+]C.C[Si](C)(C)OO[O-] | 18.7 ± 2.1 |

* * *

From CC#C/C=N\C.CCO

| product | barrier (kcal/mol) |
|---|---|
| CCO/C(C)=C/C=N\C | 46.0 ± 0.6 |
| C/C=C(\C=N/C)OCC | 53.2 ± 0.6 |

* * *

From C/N=C\c1ccco1

| product | barrier (kcal/mol) |
|---|---|
| C=N/C=C1\CC=CO1 | 45.8 ± 0.6 |
| [CH2-]/[NH+]=C\c1ccco1 | 67.7 ± 0.6 |

* * *

From C#C[C@]1(C)S[C@@H]1CC

| product | barrier (kcal/mol) |
|---|---|
| C#CC(=C)C(S)CC | 57.1 ± 2.1 |
| C#CC(C)(S)/C=C\C | 65.3 ± 0.6 |
| C#CC(CC)C(C)=S | 66.1 ± 2.1 |
| C#CC(=S)C(C)CC | 69.1 ± 2.1 |

* * *

From C#CC1=C(Cl)C1S

| product | barrier (kcal/mol) |
|---|---|
| C#C/C=C(\Cl)C=S | 26.4 ± 2.1 |
| C=C=C=C(Cl)C=S | 30.5 ± 0.5 |
| C#C/C(C=S)=C\Cl | 34.9 ± 0.6 |
| C#CC(Cl)=C=CS | 40.3 ± 2.1 |
| SC=C=C1C=C1Cl | 53.0 ± 0.6 |

* * *

From CC(C)(C)/C=N\C[SiH3]

| product | barrier (kcal/mol) |
|---|---|
| [CH2-]/[N+]([SiH3])=C\C(C)(C)C | 30.8 ± 0.6 |
| CC(C)(C)/C=[NH+]\C[SiH2-] | 53.8 ± 0.6 |
| C[SiH2]/N=C/C(C)(C)C | 72.6 ± 0.6 |
| C.CC(C)=C/N=C/[SiH3] | 80.7 ± 0.6 |
| C/N=C\C(C)(C)C[SiH3] | 84.4 ± 0.6 |

* * *

From C/N=C/P(C)C.CN(C)C

| product | barrier (kcal/mol) |
|---|---|
| CN(C)C(N(C)C)P(C)C | 69.3 ± 0.7 |

* * *

From [N-]=[N+]=NC(=O)CCCCC(N)=O

| product | barrier (kcal/mol) |
|---|---|
| N#N.NC(=O)CCCCN=C=O | 27.8 ± 0.8 |
| [N-]=[N+]=NC(=O)CCCCC(=N)O | 45.9 ± 0.8 |
| [N-]=[N+]=NC1(O)CCCC=C(N)O1 | 47.5 ± 0.8 |
| NC(=O)CCCC=C=O.[N-]=[N+]=N | 59.7 ± 0.8 |
| CCCCC(=O)N=[N+]=[N-].N=C=O | 86.4 ± 0.8 |